Computed reactions, easiest found (gas phase, electronic energies; relative to separate molecules; products apart, ions in contact; closed-shell steps only; machine-learned potential)

{
 "reactant": "O=S1(=O)C=CCC1",
 "reactions_kcal_mol": [
  {
   "product": "O=S1(O)=CC=CC1",
   "barrier": 61.6,
   "reaction_energy": 42.5,
   "error": 0.5,
   "type": "[1,5] hydrogen shift"
  },
  {
   "product": "O=S1(O)=CCC=C1",
   "barrier": 64.5,
   "reaction_energy": 44.1,
   "error": 0.5,
   "type": "[1,3] hydrogen shift"
  },
  {
   "product": "O=S1(O)=C=CCC1",
   "barrier": 72.7,
   "reaction_energy": 56.5,
   "error": 0.5,
   "type": "[1,3] hydrogen shift"
  }
 ]
}

---

{
 "reactant": "CN(CC1CCC1)C(=O)CS(C)=O",
 "reactions_kcal_mol": [
  {
   "product": "CN(CC1CCC1)/C([O-])=C/[S+](C)O",
   "barrier": 46.7,
   "reaction_energy": 16.1,
   "error": 0.9,
   "type": "[1,3] hydrogen shift"
  }
 ]
}

---

{
 "reactant": "C/C(=N/OO)C1=CCC1=O",
 "reactions_kcal_mol": [
  {
   "product": "C/C(N=O)=C1\\C(=O)CC1O",
   "barrier": 24.3,
   "reaction_energy": -43.2,
   "error": 2.1,
   "type": "[1,5] shift of a group"
  },
  {
   "product": "C=CC(=C=O)/C(C)=N\\OO",
   "barrier": 29.2,
   "reaction_energy": -0.8,
   "error": 0.7,
   "type": "ring opening"
  },
  {
   "product": "CC(=[N+]=O)C1=CCC1([O-])O",
   "barrier": 36.3,
   "reaction_energy": 7.4,
   "error": 2.1,
   "type": "[1,5] shift of a group"
  }
 ]
}

---

{
 "reactant": "C#CO/C(S)=C(\\C)N",
 "reactions_kcal_mol": [
  {
   "product": "C=C=[O+]/C([S-])=C(\\C)N",
   "barrier": 27.4,
   "reaction_energy": 10.8,
   "error": 2.1,
   "type": "[1,5] hydrogen shift"
  },
  {
   "product": "C=C1OC1(S)C(C)=N",
   "barrier": 55.4,
   "reaction_energy": -15.9,
   "error": 0.6
  },
  {
   "product": "C#C.C=C(N)C(=O)S",
   "barrier": 60.5,
   "reaction_energy": -10.9,
   "error": 0.6,
   "type": "loss of acetylene"
  }
 ]
}

---

{
 "reactant": "CC#CCS(=O)(=O)Cl.NN",
 "reactions_kcal_mol": [
  {
   "product": "CC#CCS(=O)O.Cl.N=N",
   "barrier": 46.7,
   "reaction_energy": 19.4,
   "error": 0.7,
   "type": "loss of hydrogen chloride"
  },
  {
   "product": "CC#CC[NH2+]N.O=S=O.[Cl-]",
   "barrier": 47.5,
   "reaction_energy": -25.9,
   "error": 0.7,
   "type": "loss of chloride"
  }
 ]
}

---

{
 "reactant": "C=CC(=C)C.CS(=O)(=O)Cl",
 "reactions_kcal_mol": [
  {
   "product": "C=CC(C)(C)OS(=C)(=O)Cl",
   "barrier": 51.5,
   "reaction_energy": 33.7,
   "error": 0.7,
   "type": "addition"
  },
  {
   "product": "CC1=CCS(C)(=O)(Cl)OC1",
   "barrier": 65.3,
   "reaction_energy": 17.9,
   "error": 0.8,
   "type": "[4+2] cycloaddition"
  },
  {
   "product": "C=S(=O)(Cl)OC/C(C)=C/C",
   "barrier": 66.2,
   "reaction_energy": 31.9,
   "error": 0.7,
   "type": "addition"
  },
  {
   "product": "C=C(C)CCOS(=C)(=O)Cl",
   "barrier": 67.9,
   "reaction_energy": 32.7,
   "error": 0.8,
   "type": "addition"
  },
  {
   "product": "C=CC(C)COS(=C)(=O)Cl",
   "barrier": 68.2,
   "reaction_energy": 34.7,
   "error": 0.8,
   "type": "addition"
  }
 ]
}